Computed activation energies (gas phase, no zero-point energy; relative to separate molecules; closed-shell steps only)

reactant: CSC1=CCN1.N#C[C@H]1C[C@@H]1N
product: CSC1=NC[C@@H]1C(=N)[C@H]1C[C@@H]1N
barrier: 27 ± 1 kcal/mol


reactant: O=C1CC(=S)N=C1Cl
product: O=C1C(Cl)=N[C@H]2S[C@@H]12
barrier: 60 ± 2 kcal/mol

reactant: O=C1CC(=S)N=C1Cl
product: O=C1C=C(S)N=C1Cl
barrier: 60 ± 1 kcal/mol

reactant: O=C1CC(=S)N=C1Cl
product: O=C=C(Cl)/N=C1\CS1
barrier: 66 ± 1 kcal/mol

reactant: O=C1CC(=S)N=C1Cl
product: OC1=CC(=S)N=C1Cl
barrier: 76 ± 1 kcal/mol

reactant: O=C1CC(=S)N=C1Cl
product: N=C(Cl)C(=O)C=C=S
barrier: 76 ± 2 kcal/mol

reactant: O=C1CC(=S)N=C1Cl
product: O=C1CC2=NC1(Cl)S2
barrier: 76 ± 1 kcal/mol

reactant: O=C1CC(=S)N=C1Cl
product: O=C=CC(=S)/N=C/Cl
barrier: 81 ± 2 kcal/mol


reactant: CC1=C(N)COC1CCl
product: C/C(=C\CCl)C(=[NH2+])C[O-]
barrier: 57 ± 1 kcal/mol

reactant: CC1=C(N)COC1CCl
product: C=C1OCC(N)=C1C.Cl
barrier: 61 ± 1 kcal/mol

reactant: CC1=C(N)COC1CCl
product: CC(/C=C/Cl)=C(\N)CO
barrier: 69 ± 1 kcal/mol

reactant: CC1=C(N)COC1CCl
product: CC1=C(CCl)OCC1=N.[H][H]
barrier: 93 ± 1 kcal/mol


reactant: O=C=NC(=O)N1OC1O
product: O=C=N/C(O)=N/OC=O
barrier: 14 ± 1 kcal/mol

reactant: O=C=NC(=O)N1OC1O
product: O=C=NC1=NOC(O)O1
barrier: 20 ± 1 kcal/mol

reactant: O=C=NC(=O)N1OC1O
product: O=C=NC(=O)O/N=C/O
barrier: 25 ± 1 kcal/mol

reactant: O=C=NC(=O)N1OC1O
product: O=C=NC(=O)/[N+]([O-])=C/O
barrier: 34 ± 1 kcal/mol

reactant: O=C=NC(=O)N1OC1O
product: N=C=O.O=C=NOC=O
barrier: 47 ± 1 kcal/mol